[R]CN=C=O with methanethiol (addition): computed barriers against R (gas phase, electronic energies; relative to separate molecules; lowest routes found; machine-learned potential, ±2 kJ/mol)

R = oxiranyl: CS.O=C=NCC1CO1 → CS/C(O)=N\CC1CO1

| R | barrier relative to R = H (kJ/mol) | reaction energy (kJ/mol) |
|---|---|---|
| bromo | -2 | -31 |
| H | 0 | -20 |
| methoxycarbonyl | 8 | -17 |
| oxiranyl | 16 | -18 |
| aminomethyl | 18 | -19 |
(R = H: 159 kJ/mol)